Loss of propene: 4 computed examples (gas phase, no zero-point energy; products apart; closed-shell steps only; machine-learned potential, ±0.6 kcal/mol)

(reaction energy; kcal/mol)
CCCOC(C)(C)Cl → C=CC.CC(C)(O)Cl: 15.4
CSN(CCP)C(C)C → C=CC.CSNCCP: 20.8
C/C=C/NC(C)CC → C=CC.CC(C)C=N: 17.3
C=C(C)C(C)(N)CC#CC → C=CC.CC#CCC(C)=N: 19.0